Isomers by computed energy, kJ/mol (gas phase, no zero-point energy; best shapes found; ±3 kJ/mol)

O=CN(CON=O)CC1CO1  0
O=CN(CC1CO1)C[N+](=O)[O-]  0
O=CN1CN(O)O[C@@H]1[C@@H]1CO1  33
O=CN1CC2CO[N+]([O-])(C1)O2  64
O=CN(/C=[N+](\[O-])O)CC1CO1  65

---

CN(C=O)C[N+](=O)[O-]  0
CN(C=O)CON=O  1
CN(C=O)/C=[N+](\[O-])O  68